Easiest reactions found, calculated (gas phase, no zero-point energy; reactants and products apart; machine-learned potential)

Reactions of C=CC(=N)CO.CC1=COSC1
1. C[C@]12CC=C(CO)N[C@H]1OSC2; barrier 28.8 ± 0.9 kcal/mol   ΔE -41.1 ± 0.8 kcal/mol
2. C[C@]12CSO[C@H]1CC=C(CO)N2; barrier 29.2 ± 0.9 kcal/mol   ΔE -36.5 ± 0.9 kcal/mol
3. C=C1CSOC1CCC(=N)CO; barrier 32.0 ± 0.8 kcal/mol   ΔE -21.2 ± 0.8 kcal/mol
4. C=C[C@](N)(CO)[C@H]1OSCC1=C; barrier 33.0 ± 0.8 kcal/mol   ΔE -10.9 ± 0.8 kcal/mol
5. C=C1CSO[C@H]1[C@H](C)C(=N)CO; barrier 33.8 ± 0.8 kcal/mol   ΔE -20.8 ± 0.8 kcal/mol
6. CC1=CSO[C@H]1[C@@H](C)C(=N)CO; barrier 36.6 ± 2.2 kcal/mol   ΔE -24.3 ± 0.8 kcal/mol


Reactions of BC.CSCN=C=O
1. CBO/C=N/CSC; barrier 6.1 ± 0.6 kcal/mol   ΔE -40.1 ± 0.6 kcal/mol
2. CBC.O=C=NCS; barrier 50.4 ± 0.6 kcal/mol   ΔE -12.3 ± 0.6 kcal/mol
3. BC/C(O)=N\CSC; barrier 64.6 ± 0.6 kcal/mol   ΔE -3.7 ± 0.6 kcal/mol
4. C.O=C=NC[S+]1[BH2-]C1; barrier 86.0 ± 2.1 kcal/mol   ΔE -9.7 ± 0.6 kcal/mol


Reactions of CC1=NC(=S)C(=C=S)S1
1. CC1=NC2=C(S1)C(=S)S2; barrier 9.9 ± 0.7 kcal/mol   ΔE 4.1 ± 0.6 kcal/mol
2. CC(=S)/N=C1/SC1=C=S; barrier 50.1 ± 0.6 kcal/mol   ΔE 44.6 ± 0.6 kcal/mol
3. C=c1[nH]c(=S)c(=C=S)s1; barrier 71.4 ± 0.6 kcal/mol   ΔE 4.3 ± 0.6 kcal/mol
4. C=C=NC(=S)C(S)=C=S; barrier 74.6 ± 0.6 kcal/mol   ΔE 39.2 ± 0.6 kcal/mol
5. CC(=S)N1SC1=C=C=S; barrier 78.2 ± 2.1 kcal/mol   ΔE 60.4 ± 0.6 kcal/mol
6. C=c1nc(S)c(=C=S)s1; barrier 86.7 ± 0.7 kcal/mol   ΔE 11.0 ± 0.6 kcal/mol


Reactions of NC(=O)/C=C/OP(=O)(O)O
1. NC(=O)/C=C/OP(=O)([O-])[OH2+]; barrier 45.5 ± 0.7 kcal/mol   ΔE 32.2 ± 0.7 kcal/mol
2. N=C(O)/C=C/OP(=O)(O)O; barrier 46.1 ± 0.7 kcal/mol   ΔE 11.2 ± 0.7 kcal/mol
3. N/C(O)=C/C(=O)P(=O)(O)O; barrier 61.6 ± 0.7 kcal/mol   ΔE 10.4 ± 0.7 kcal/mol
4. NC(O)=C=COP(=O)(O)O; barrier 67.8 ± 0.7 kcal/mol   ΔE 39.2 ± 0.7 kcal/mol
5. C=COP(=O)(O)O.N=C=O; barrier 76.7 ± 0.7 kcal/mol   ΔE 17.7 ± 0.7 kcal/mol


Reactions of C=CC=C.O=C=NCC1CC1
1. O=C1CC=CCN1CC1CC1; barrier 40.0 ± 0.8 kcal/mol   ΔE -32.0 ± 0.8 kcal/mol
2. C/C=C\CC1(CN=C=O)CC1; barrier 59.8 ± 0.8 kcal/mol   ΔE -23.3 ± 0.8 kcal/mol
3. C=CCC[C@H]1C[C@@H]1CN=C=O; barrier 88.4 ± 0.9 kcal/mol   ΔE -21.4 ± 0.8 kcal/mol


Reactions of CCC(C)(S)SS
1. CCC(C)=S=S.S; barrier 41.0 ± 0.5 kcal/mol   ΔE 21.7 ± 0.5 kcal/mol
2. CCC(C)(S)[SH]=S; barrier 42.1 ± 0.5 kcal/mol   ΔE 18.5 ± 0.5 kcal/mol
3. CCC(C)=S.SS; barrier 49.4 ± 0.5 kcal/mol   ΔE 21.5 ± 0.5 kcal/mol
4. C/C=C(/C)S.SS; barrier 55.3 ± 0.5 kcal/mol   ΔE 23.7 ± 0.5 kcal/mol
5. C=C(S)CC.SS; barrier 55.4 ± 0.5 kcal/mol   ΔE 26.3 ± 0.5 kcal/mol
6. C=C(CC)SS.S; barrier 64.4 ± 0.5 kcal/mol   ΔE 22.3 ± 0.5 kcal/mol
7. CC.CC(=S)SS; barrier 75.0 ± 0.5 kcal/mol   ΔE 16.6 ± 0.5 kcal/mol